Easiest reactions found, calculated (gas phase, no zero-point energy; reactants and products apart; closed-shell steps only)

Start: C[C@@H]1SCO[C@H]1N=O

| product | barrier (eV) | reaction energy (eV) | kind |
|---|---|---|---|
| CC(/C=N\O)SC=O | 1.71 ± 0.02 | -0.88 ± 0.02 |  |
| CC1=[S+]COC1N[O-] | 1.84 ± 0.03 | 1.02 ± 0.03 | [1,3] hydrogen shift |
| C=CSCO/C=N/O | 2.15 ± 0.02 | 0.19 ± 0.02 |  |
| CC1SCO/C1=N/O | 2.72 ± 0.02 | -0.79 ± 0.02 | [1,3] hydrogen shift |

---

Start: C=C1[C@@H](F)[C@H](C)[C@@]1(C)ON

| product | barrier (eV) | reaction energy (eV) | kind |
|---|---|---|---|
| CC1=C(C)[C@@H](F)[C@@H]1C.N=O | 1.99 ± 0.03 | 1.03 ± 0.09 |  |

---

Start: PC1=CCO1.SC1=CPCS1

| product | barrier (eV) | reaction energy (eV) | kind |
|---|---|---|---|
| P[C@@]1([C@@H]2PCSC2=S)CCO1 | 0.61 ± 0.03 | -1.39 ± 0.03 | addition |
| P[C@@]1([C@H]2PCSC2=S)CCO1 | 0.65 ± 0.04 | -1.54 ± 0.03 | addition |

---

Start: CC(C#N)OC=C=N

| product | barrier (eV) | reaction energy (eV) | kind |
|---|---|---|---|
| CC=C=NC(=N)C=O | 1.46 ± 0.03 | -0.33 ± 0.02 | [3,3] sigmatropic shift |
| C[C@@H]1[C]N[C@H](C#N)O1 | 2.58 ± 0.03 | 0.19 ± 0.02 |  |
| C[C@@H]1[C]N[C@@H](C#N)O1 | 2.64 ± 0.03 | 0.18 ± 0.02 |  |
| C[C@@H](C#N)O[C@@H]1C=N1 | 2.77 ± 0.02 | 0.33 ± 0.02 |  |

---

Start: CN1[C@@H]2C[C@H](N)[C@@]21Cl

| product | barrier (eV) | reaction energy (eV) | kind |
|---|---|---|---|
| C[N+]1=CCC(N)[C-]1Cl | 1.59 ± 0.09 | -0.18 ± 0.02 | ring opening |
| C/N=C1/[C@@H](N)C[C@@H]1Cl | 2.12 ± 0.09 | -0.88 ± 0.02 |  |
| C[NH+]1[C-](Cl)C1CC=N | 2.43 ± 0.03 | 1.45 ± 0.02 |  |
| C=N[C@]1(Cl)CC[C@@H]1N | 2.77 ± 0.03 | -1.06 ± 0.02 |  |

---

Start: CC(C)OC(C)CCCS

| product | barrier (eV) | reaction energy (eV) | kind |
|---|---|---|---|
| C/C=C/CCS.CC(C)O | 2.97 ± 0.03 | 0.66 ± 0.03 |  |
| C=CC.CC(O)CCCS | 3.01 ± 0.03 | 0.77 ± 0.03 | loss of propene |
| C=CCCCS.CC(C)O | 3.03 ± 0.03 | 0.78 ± 0.03 |  |
| C=S.CCC(C)OC(C)C | 3.51 ± 0.03 | 1.15 ± 0.03 |  |
| CC(=O)CCCS.CCC | 3.90 ± 0.09 | 0.02 ± 0.03 |  |
| C.C/C=C/CCS.CC=O | 4.35 ± 0.03 | 1.15 ± 0.03 |  |
| C=COC(C)C.CCCS | 4.92 ± 0.03 | 0.94 ± 0.03 |  |